Computed reactions, easiest found (electronic energies, gas phase; closed-shell steps only; from a machine-learned potential, ±0.8 kcal/mol)

reaction, barrier, reaction energy (kcal/mol)
Cc1nc(Cl)c(C)c(O)c1C >> CC1=NC(Cl)=C(C)C(=O)C1C  74.6  18.1
Cc1nc(Cl)c(C)c(O)c1C >> Cc1[nH]c(Cl)c(C)c(=O)c1C  118.6  3.4